Isomers, calculated energies in kcal/mol (gas phase, no zero-point energy; best shapes found; ±0.6 kcal/mol)

CO[SiH2][C@]12C[C@H]1[C@@H]2C < C=C([SiH3])/C=C/COC < C=C/C([SiH3])=C/COC < CO/C=C/[C@@H]1C[C@@H]1[SiH3] < COC[C@H]1[C@@H]2C[C@]12[SiH3]
0, 19, 21, 26, 40